Isomers by computed energy, kcal/mol (electronic energies, gas phase; best shapes found; ±0.4 kcal/mol)

| isomer | energy |
|---|---|
| C=C1CCC/C1=C(/C)OC | 0.0 |
| C=C=C(CCC)C(=C)OC | 25.2 |
| C#C/C(CCC)=C(\C)OC | 25.4 |